Loss of methane: 15 computed examples (gas phase, no zero-point energy; products apart; closed-shell steps only; machine-learned potential, ±0.5 kcal/mol)

reaction energy in kcal/mol
C[C@H]1NC[C@@](Br)(CF)[C@@H]1C | C.C[C@@H]1C=NC[C@@]1(Br)CF | 14
CC/C(=C/C(C)CC)NN | C.CC/C=C\C(CC)=N\N | 9
CC(C)P(C)C(=N)C(C)(C)C | C.CC(C)P1=NC=1C(C)(C)C | 20
COCCCCNC(C)=O | C.COCCCCN=C=O | 16
CCCSC | C.C/C=C/S | 18
CCCSC | C.C/C=C\S | 17
CC(=N)/N=C(/C=N)N(C)C | C.CN(C)/C(C=N)=N\C#N | 8
CCCS(C)(=O)=O | C.CCC=S(=O)=O | 37
C=C(CO)C(C)=O | C.C=C1COC1=O | 15
CC/C(C)=C(/CC)C(C)=O | C.C/C=C(\C)C(=C=O)CC | 23
COCCCC=O | C.O=CCCC=O | -2
CC(=O)CCCCl | C.O=C=CCCCl | 28
CCNCC(C)(CC)CCl | C.C=NCC(C)(CC)CCl | 16
CC(=O)NCCCC(C)C | C.CC(C)CCCN=C=O | 15
CCC(S)B(C)O | C.CC/C(S)=B/O | 52